Computed barriers and reaction energies (gas phase, no zero-point energy; relative to separate molecules; products apart, ions in contact)

C[S:1][C:2](C)(C)N[OH:3]>>C[C:2](C)=[NH+][O-:3].C[SH:1]
broken S1-C2, O3-H4; formed S1-H4
barrier 29 ± 1 kcal/mol, ΔE 19 ± 1 kcal/mol

CSC(C)(C)[NH:1][OH:2]>>CSC(C)(C)[NH2+:1][O-:2]
broken O2-H3; formed N1-H3
barrier 48 ± 1 kcal/mol, ΔE 19 ± 1 kcal/mol

C[S:1][C:2](C)(C)[NH:3]O>>C[C:2](C)=[N:3]O.C[SH:1]
broken S1-C2, N3-H4; formed S1-H4
barrier 49 ± 1 kcal/mol, ΔE 8 ± 1 kcal/mol

C[S:1][C:2](C)(C)[NH:3][OH:4]>>C[S:1][NH:3][C:2](C)(C)[OH:4]
broken S1-C2, N3-O4; formed S1-N3, C2-O4
barrier 56 ± 1 kcal/mol, ΔE -30 ± 1 kcal/mol

CS[C:1](C)([CH3:2])[NH:3]O>>CS[C:1](C)=[CH2:2].O[NH2:3]
broken C1-N3, C2-H4; formed N3-H4
barrier 72 ± 2 kcal/mol, ΔE 21 ± 1 kcal/mol

CC(C)(N[OH:3])[S:2][CH3:1]>>CC(C)(N[O:3][CH3:1])[SH:2]
broken C1-S2, O3-H4; formed C1-O3, S2-H4
barrier 82 ± 1 kcal/mol, ΔE 7 ± 1 kcal/mol

* * *

CO[C:2]1=[NH+]C=C[CH:1]1[CH2:3]O>>CO[C:2]1([CH2:3]O)[NH+]=CC=[CH:1]1
broken C1-C3; formed C2-C3
barrier 29 ± 1 kcal/mol, ΔE 15 ± 1 kcal/mol

COC1=[NH+]C=C[CH:1]1[CH2:2][OH:3]>>COC1=[NH+]C=C[C:1]1=[CH2:2].[OH2:3]
broken C1-H4, C2-O3; formed H4-O3
barrier 44 ± 1 kcal/mol, ΔE 2 ± 1 kcal/mol

CO[C:2]1=[NH+]C=[CH:1]C1C[OH:3]>>CO[C@@:2]12[NH+]=C[CH2:1][C@@H]1C[O:3]2
broken O3-H4; formed C1-H4, C2-O3
barrier 62 ± 1 kcal/mol, ΔE 14 ± 1 kcal/mol

COC1=[NH+:2]C=[CH:1]C1CO>>C/[O+]=C1\C(CO)[CH2:1]C=[N:2]1
broken N2-H3; formed C1-H3
barrier 82 ± 1 kcal/mol, ΔE 17 ± 1 kcal/mol

* * *

CC[C@H](O)C[C@@H:1]([NH2:2])[F:3]>>CCC(O)C[CH:1]=[NH:2].[FH:3]
broken C1-F3, N2-H4; formed F3-H4
barrier 42 ± 1 kcal/mol, ΔE 13 ± 1 kcal/mol

CC[C@H:1]([OH:2])[CH2:3][C@@H](N)F>>CC/[CH:1]=[CH:3]/C(N)F.[OH2:2]
broken C1-O2, C3-H4; formed O2-H4
barrier 71 ± 1 kcal/mol, ΔE 15 ± 1 kcal/mol

C[CH2:1][C@@H:2](C[C@@H](N)F)[OH:3]>>C/[CH:1]=[CH:2]/CC(N)F.[OH2:3]
broken C1-H4, C2-O3; formed O3-H4
barrier 76 ± 1 kcal/mol, ΔE 12 ± 1 kcal/mol

CC[C@H:1]([OH:2])[CH2:3][C@@H](N)F>>CC[CH:1]=[O:2].NC(F)[CH3:3]
broken C1-C3, O2-H4; formed C3-H4
barrier 94 ± 1 kcal/mol, ΔE 12 ± 1 kcal/mol

* * *

N[C@@H:1]1C=C2NCCCO[C@H:2]21>>N/[CH:1]=C/C1=[CH:2]OCCCN1
broken C1-C2
barrier 26 ± 1 kcal/mol, ΔE -8 ± 1 kcal/mol

C1=C2NCCCO[C@H:2]2[C@@H]1[NH2:1]>>C1=C2NCCCO[C-:2]2C1[NH3+:1]
broken C2-H3; formed N1-H3
barrier 68 ± 1 kcal/mol, ΔE 61 ± 1 kcal/mol

N[C@@H]1C=C2NC[CH2:1][CH2:2][O:3][C@H]21>>N[C@@H]1C=C(NC[CH:1]=[CH2:2])[C@H]1[OH:3]
broken C1-H4, C2-O3; formed O3-H4
barrier 76 ± 1 kcal/mol, ΔE 10 ± 1 kcal/mol

C1=C2NCCCO[C@H:3]2[C@@H:2]1[NH2:1]>>C(=C1\NCCCO[CH2:3]1)/[CH:2]=[NH:1]
broken N1-H4, C2-C3; formed C3-H4
barrier 89 ± 1 kcal/mol, ΔE -9 ± 1 kcal/mol

C1CN[C:3]2=[CH:2][C@@H]([NH2:1])[C@@H]2OC1>>C1CN[C@H:3]2[C@@H](OC1)[C@@H]1[NH:1][C@@H:2]12
broken N1-H4; formed N1-C2, C3-H4
barrier 95 ± 2 kcal/mol, ΔE 17 ± 1 kcal/mol

N[C@@H]1C=[C:1]2[NH:2]CCCO[C@@H:3]12>>NC1C=[C:1]=[N:2]CCCO[CH2:3]1
broken C1-C3, N2-H4; formed C3-H4
barrier 99 ± 1 kcal/mol, ΔE 5 ± 1 kcal/mol

* * *

CC(=O)[NH2+:1][B-:2](F)(F)[F:3]>>CC(=O)[NH:1][B:2](F)F.[FH:3]
broken N1-H4, B2-F3; formed H4-F3
barrier 39 ± 1 kcal/mol, ΔE 23 ± 1 kcal/mol

CC(=[O:1])[NH2+:2][B-](F)(F)F>>C/C([OH:1])=[NH+:2]/[B-](F)(F)F
broken N2-H3; formed O1-H3
barrier 47 ± 1 kcal/mol, ΔE -7 ± 1 kcal/mol

F[B-](F)(F)[NH2+]C([CH3:1])=[O:2]>>F[B-](F)(F)[NH2+]C(=[CH2:1])[OH:2]
broken C1-H3; formed O2-H3
barrier 74 ± 1 kcal/mol, ΔE 15 ± 1 kcal/mol

* * *

N#CC[C:1]#C[O:2][N:3]=O>>N#CC[C:1](=C=[O:2])[N:3]=O
broken O2-N3; formed C1-N3
barrier 9 ± 1 kcal/mol, ΔE -41 ± 1 kcal/mol

* * *

CNC(=O)C([NH2:1])=[O:2]>>CNC(=O)C(=[NH:1])[OH:2]
broken N1-H3; formed O2-H3
barrier 51 ± 1 kcal/mol, ΔE 15 ± 1 kcal/mol

C[NH:1]C(=O)[C:2](N)=[O:3]>>C[N:1]1C(=O)[C:2]1(N)[OH:3]
broken N1-H4; formed N1-C2, O3-H4
barrier 64 ± 1 kcal/mol, ΔE 60 ± 1 kcal/mol

NC(=O)C([NH:2][CH3:1])=[O:3]>>NC(=O)C(=[NH:2])[O:3][CH3:1]
broken C1-N2; formed C1-O3
barrier 78 ± 1 kcal/mol, ΔE 20 ± 1 kcal/mol

* * *

CC(=[CH2:1])[O:2][C:3](C)(N)[SH:4]>>CC([CH3:1])=[O:2].C[C:3](N)=[S:4]
broken O2-C3, S4-H5; formed C1-H5
barrier 24 ± 1 kcal/mol, ΔE -14 ± 1 kcal/mol

C=C(C)[O:1][C:2](C)(N)[SH:3]>>C=C(C)[OH:1].C[C:2](N)=[S:3]
broken O1-C2, S3-H4; formed O1-H4
barrier 29 ± 1 kcal/mol, ΔE -3 ± 1 kcal/mol

CC(=[CH2:1])[O:2][C:3](C)(S)[NH2:4]>>CC([CH3:1])=[O:2].C[C:3](S)=[NH:4]
broken O2-C3, N4-H5; formed C1-H5
barrier 29 ± 1 kcal/mol, ΔE -4 ± 1 kcal/mol

C=C(C)OC(C)([NH2:1])[SH:2]>>C=C(C)OC(C)([NH3+:1])[S-:2]
broken S2-H3; formed N1-H3
barrier 32 ± 1 kcal/mol, ΔE 20 ± 1 kcal/mol

CC(=[CH2:1])[O:2][C:3](N)(S)[CH3:4]>>CC([CH3:1])=[O:2].N[C:3](S)=[CH2:4]
broken O2-C3, C4-H5; formed C1-H5
barrier 38 ± 1 kcal/mol, ΔE 3 ± 1 kcal/mol

* * *

C[C:3](C)([N:2]=C=[CH2:1])[SH:4]>>C([CH3:1])#[N:2].C[C:3](C)=[S:4]
broken N2-C3, S4-H5; formed C1-H5
barrier 23 ± 1 kcal/mol, ΔE -12 ± 1 kcal/mol

C[C:3](S)([N:2]=C=[CH2:1])[CH3:4]>>C([CH3:1])#[N:2].C[C:3](S)=[CH2:4]
broken N2-C3, C4-H5; formed C1-H5
barrier 38 ± 1 kcal/mol, ΔE -7 ± 1 kcal/mol

C=C=[N:1]C(C)(C)[SH:2]>>C=C=[NH+:1]C(C)(C)[S-:2]
broken S2-H3; formed N1-H3
barrier 40 ± 1 kcal/mol, ΔE 35 ± 1 kcal/mol

C=C=N[C:1](C)([CH3:2])[SH:3]>>C=C=N[C:1](C)=[CH2:2].[SH2:3]
broken C1-S3, C2-H4; formed S3-H4
barrier 60 ± 1 kcal/mol, ΔE 20 ± 1 kcal/mol

* * *

CN1O[C:3](C)=C1[OH:4].COCC[CH:2]=[CH2:1]>>COCC[C@H:2]([CH3:1])[C@:3]1(C)ON(C)C1=[O:4]
broken O4-H5; formed C1-H5, C2-C3
barrier 18 ± 1 kcal/mol, ΔE -56 ± 1 kcal/mol

CN1O[C:3](C)=C1[OH:4].COCC[CH:2]=[CH2:1]>>COCC[CH2:2][CH2:1][C:3]1(C)ON(C)C1=[O:4]
broken O4-H5; formed C1-C3, C2-H5
barrier 21 ± 1 kcal/mol, ΔE -55 ± 1 kcal/mol

CC1=C([OH:3])N(C)O1.COCC[CH:2]=[CH2:1]>>COCC[CH:2]([CH3:1])[O:3]C1=C(C)ON1C
broken O3-H4; formed C1-H4, C2-O3
barrier 44 ± 1 kcal/mol, ΔE -21 ± 1 kcal/mol

* * *

CNC(=[O:1])[NH:2]F>>CN/C([OH:1])=[N:2]\F
broken N2-H3; formed O1-H3
barrier 46 ± 1 kcal/mol, ΔE 9 ± 1 kcal/mol

C[NH:1]C(=O)[NH:2]F>>C[NH2+:1]/C([O-])=[N:2]/F
broken N2-H3; formed N1-H3
barrier 49 ± 1 kcal/mol, ΔE 26 ± 1 kcal/mol

C[NH:1][C:2](=O)[NH:3]F>>C[N:1]=[C:2]=O.F[NH2:3]
broken N1-H4, C2-N3; formed N3-H4
barrier 52 ± 1 kcal/mol, ΔE 22 ± 1 kcal/mol

C[NH:1]C(NF)=[O:2]>>C/[N:1]=C(\NF)[OH:2]
broken N1-H3; formed O2-H3
barrier 55 ± 1 kcal/mol, ΔE 20 ± 1 kcal/mol

C[NH:1][C:2](=O)[NH:3][F:4]>>C[NH:1][NH:3][C:2](=O)[F:4]
broken N1-C2, N3-F4; formed N1-N3, C2-F4
barrier 80 ± 2 kcal/mol, ΔE -26 ± 1 kcal/mol

* * *

C/[O+]=[CH:1]/C(O)[C:3](=O)[CH3:2]>>CO[C@H:1]([C@H](O)[C:3]#[O+])[CH3:2]
broken C2-C3; formed C1-C2
barrier 50 ± 1 kcal/mol, ΔE 2 ± 1 kcal/mol